Calculated barriers (gas phase, no zero-point energy; ±0.9 kcal/mol)

{"reactant": "COCC[C+](C)c1ccc(Cl)cc1", "reactions_kcal_mol": [{"product": "C[C@H](c1ccc(Cl)cc1)[C@H]1C[O+]1C", "barrier": 37}]}